Loss of hydrogen chloride: 6 computed examples (gas phase, electronic energies; products apart; machine-learned potential, ±0.6 kcal/mol)

reaction energy in kcal/mol
CCC(F)(Cl)CCO | CC/C(F)=C\CO.Cl | +22.4
CC1=C(CC(Cl)ON)C1 | CC1=C(/C=C/ON)C1.Cl | +16.3
CC[C@@](C)(Cl)[C@@H](C)Br | C/C=C(\C)C(C)Br.Cl | +18.2
ClN1C=CC=CC1 | Cl.c1ccncc1 | -43.2
C=C1NCCC(Cl)(CC)O1 | C=C1NCC=C(CC)O1.Cl | +19.0
C/C(=C/O)C(=O)C(=O)Cl | CC1=COC(=O)C1=O.Cl | +5.8